Calculated reactions (electronic energies, gas phase; products apart; closed-shell steps only)

CCO/C(=C(\C)C(C)=[O:2])[NH2:1]>>CCOC(/C(C)=C(/C)[OH:2])=[NH:1]
broken N1-H3; formed O2-H3
activation energy 8.3 ± 0.7 kcal/mol, reaction energy -0.5 ± 0.7 kcal/mol

CC(=O)/[C:3](C)=C(\N)[O:2][CH2:1]C>>CC(=O)[C:3](C)(C(N)=[O:2])[CH2:1]C
broken C1-O2; formed C1-C3
activation energy 57.3 ± 2.2 kcal/mol, reaction energy -22.5 ± 0.7 kcal/mol

CC[O:1]/C(=C(\C)C(C)=O)[NH2:2]>>CC[OH+:1]C(/C(C)=C(/C)[O-])=[NH:2]
broken N2-H3; formed O1-H3
activation energy 59.0 ± 0.7 kcal/mol, reaction energy 53.9 ± 0.7 kcal/mol


C=C=C(C)[C@@H:1](C)[C@:2](C)(CC)[F:3]>>C=C=C(C)/[C:1](C)=[C:2](\C)CC.[FH:3]
broken C1-H4, C2-F3; formed F3-H4
activation energy 58.5 ± 0.8 kcal/mol, reaction energy 16.3 ± 0.8 kcal/mol

C=C=C(C)[C@@H](C)[C@@:1](CC)([CH3:2])[F:3]>>C=C=C(C)C(C)[C:1](CC)=[CH2:2].[FH:3]
broken C1-F3, C2-H4; formed F3-H4
activation energy 59.7 ± 0.8 kcal/mol, reaction energy 16.6 ± 0.8 kcal/mol

C=C=C(C)[C@@H](C)[C@@:1](C)([F:2])[CH2:3]C>>C=C=C(C)C(C)/[C:1](C)=[CH:3]\C.[FH:2]
broken C1-F2, C3-H4; formed F2-H4
activation energy 64.6 ± 0.8 kcal/mol, reaction energy 15.6 ± 0.8 kcal/mol


F[C@H:1]1[NH:2][O:3][C@:4]1(F)S>>F[C:4](S)=[O:3].F[CH:1]=[NH:2]
broken C1-C4, N2-O3
activation energy 34.9 ± 2.1 kcal/mol, reaction energy -52.3 ± 0.5 kcal/mol

F[C@H]1N[O:1][C@:2]1(F)[SH:3]>>FC(N[OH:1])[C:2](F)=[S:3]
broken O1-C2, S3-H4; formed O1-H4
activation energy 36.2 ± 0.5 kcal/mol, reaction energy -9.7 ± 0.5 kcal/mol

F[C@H]1NO[C@:1]1([F:2])[SH:3]>>FC1NO[C:1]1=[S:3].[FH:2]
broken C1-F2, S3-H4; formed F2-H4
activation energy 40.4 ± 0.5 kcal/mol, reaction energy 3.5 ± 0.5 kcal/mol

F[C@]1(S)O[NH:3][C@@H:2]1[F:1]>>FC1(S)O[N:3]=[CH:2]1.[FH:1]
broken F1-C2, N3-H4; formed F1-H4
activation energy 57.2 ± 0.5 kcal/mol, reaction energy 9.9 ± 0.5 kcal/mol

F[C@@]1(S)[C@@H:2]([F:1])[NH:3][O:4]1>>F[C@@]1(S)[C@@H:2]([NH:3][F:1])[O:4]1
broken F1-C2, N3-O4; formed F1-N3, C2-O4
activation energy 68.4 ± 0.6 kcal/mol, reaction energy 16.7 ± 0.5 kcal/mol


CC(=[O:1])[N:2]1C[C@@H](C)[C@H:3]1[CH3:4]>>C/C([OH:1])=[N:2]/CC(C)[CH:3]=[CH2:4]
broken N2-C3, C4-H5; formed O1-H5
activation energy 52.8 ± 0.6 kcal/mol, reaction energy 9.6 ± 0.6 kcal/mol

CC(=O)[N:1]1[CH2:2][C@@H:3](C)[C@H:4]1C>>CC(=O)/[N:1]=[CH:4]/C.C[CH:3]=[CH2:2]
broken N1-C2, C3-C4
activation energy 75.4 ± 2.1 kcal/mol, reaction energy 21.8 ± 0.6 kcal/mol


C1CC(=[CH2:1])[N:2]([CH2:3][NH2:4])O1>>C1CC([CH3:1])=[N:2]O1.[CH2:3]=[NH:4]
broken N2-C3, N4-H5; formed C1-H5
activation energy 39.1 ± 0.6 kcal/mol, reaction energy 7.3 ± 0.6 kcal/mol

C=C1CC[O:1][N:2]1[CH2:3]N>>C=C(CC[OH:1])/[N:2]=[CH:3]/N
broken O1-N2, C3-H4; formed O1-H4
activation energy 56.3 ± 2.1 kcal/mol, reaction energy -38.5 ± 0.6 kcal/mol

C=C1CC[O:1][N:2]1[CH2:3]N>>C=C(CC[OH:1])/[N:2]=[CH:3]\N
broken O1-N2, C3-H4; formed O1-H4
activation energy 63.9 ± 0.6 kcal/mol, reaction energy -35.8 ± 0.6 kcal/mol


N/[CH:1]=C/[OH:2]>>N[CH2:1]C=[O:2]
broken O2-H3; formed C1-H3
activation energy 60.1 ± 0.3 kcal/mol, reaction energy -9.2 ± 0.3 kcal/mol

O/[CH:1]=C/[NH2:2]>>O[CH2:1]C=[NH:2]
broken N2-H3; formed C1-H3
activation energy 64.4 ± 0.3 kcal/mol, reaction energy -5.3 ± 0.3 kcal/mol